Calculated reaction energies (gas phase, electronic energies; relative to separate molecules; products apart, ions in contact)

reaction, reaction energy (kcal/mol)
C=C(Cl)C(=S)S.CCSC1CS1>>C/C(Cl)=C(/S)S[C@@H](C)S[C@@H]1CS1  -20.3 ± 0.8
C=C(Cl)C(=S)S.CCSC1CS1>>C/C(Cl)=C(\[S-])S.CC/[S+]=C1/CS1  37.8 ± 2.2
C=C(Cl)C(=S)S.CCSC1CS1>>CCS[C@@H]1S[C@H]1CC(Cl)=C(S)S  -21.0 ± 0.8
C=C(Cl)C(=S)S.CCSC1CS1>>CCSC1(CC(Cl)=C(S)S)CS1  -19.6 ± 0.8
C=C(Cl)C(=S)S.CCSC1CS1>>CCSC1CSC(S)=C(Cl)CS1  -33.9 ± 0.8
C=C(Cl)C(=S)S.CCSC1CS1>>C[C@@H](CC(Cl)=C(S)S)S[C@H]1CS1  -18.0 ± 0.8
CO/C(F)=N/O>>COC#[N+][O-].F  43.9 ± 0.4